Isomers by computed energy, kJ/mol (gas phase, electronic energies; best shapes found; machine-learned potential)

isomer,energy
C=C1N=[NH+]C=C1[O-],0
C1=C2OCC2=NN1,112 ± 2
C1=NNC2=C1OC2,123 ± 2
C1OC2=C1N=NC2,208 ± 2

---

isomer,energy
C=C1[C@H](N)CO[C@@]1(O)CC,0
C=C(C(=O)CC)C(N)CO,6 ± 3
C=C(/C(O)=C/C)C(N)CO,39 ± 3
C[C@H]1CC([C@H](N)CO)=C1O,67 ± 3
C[C@H]1C(=O)[C@]1(C)[C@@H](N)CO,110 ± 3

---

isomer,energy
C=C(F)/C(F)=C/Cl,0
FC1=CCC1(F)Cl,28 ± 2
FC1=C(F)C(Cl)C1,37 ± 2
FC(F)=C1CC1Cl,81 ± 2
F[C]/C(F)=C\CCl,231 ± 2

---

isomer,energy
CCOCC(=S)CCC(=O)S,0
CCO/C=C1\CCC(O)(S)S1,0
CCOCC(=S)CCC(O)=S,4 ± 3

---

isomer,energy
CCCOC(=O)CNC,0
CCCO/C(O)=C\NC,118 ± 3
CCCOC1(O)CN1C,150 ± 3

---

isomer,energy
CON(C)/C(=C/F)CO,0
COC/C(=C\F)N(C)O,5 ± 3
CON(C)C1(CF)CO1,33 ± 3

---

isomer,energy
C=CC(=O)C(C)CN,0
C=C/C(=C/CN)OC,95 ± 2
COC1=CCC1CN,110 ± 2
C/C=C(/OC)C1CN1,129 ± 2
C=C[C@H](OC)[C@H]1CN1,154 ± 2
C=C[C-](CCN)[O+]=C,263 ± 9

---

isomer,energy
CC(F)(Cl)Br,0
FC(Br)CCl,4 ± 1
FCC(Cl)Br,18 ± 1

---

isomer,energy
CC(C)NBO,0
CCCNBO,8 ± 2
CC/C=[NH+]/[BH2-]O,173 ± 2
BNCC(C)O,186 ± 2
CC1C[NH+]1[BH2-]O,233 ± 2
CC1CN1[BH2-][OH2+],331 ± 2

---

isomer,energy
B/C=N/C(F)=N/CCN=C,0
BC(CN=C)/N=C(/F)N=C,4 ± 3
BC(CN=C)/N=C(\F)N=C,6 ± 3
B/C=N/C(F)(CN=C)N=C,24 ± 3
[BH2-]=CNC(F)(C=[N+]=C)N=C,129 ± 3